Isomers by computed energy, kJ/mol (gas phase, no zero-point energy; best shapes found)

isomer,energy
CN(C(=O)S)C(F)=S,0
CN(C(O)=S)C(F)=S,19 ± 2
CN1C(=S)OC1(F)S,73 ± 2

---

isomer,energy
C=C(O)C1C(=O)N(S)C1=O,0
C=C(O)C(=C=O)/C(O)=N/S,61 ± 3
O=C=C1C(=O)CC1(O)NS,87 ± 3

---

isomer,energy
CSCCOC(C)=O,0
CC(=O)CSCCO,51 ± 2
C=C(O)OCCSC,115 ± 2

---

isomer,energy
C[C@H]1O[C@@](C)(N)CS1,0
CC1(N)CSCCO1,7 ± 2
CSC(C)OC(C)=N,33 ± 2
CC(=N)CSC(C)O,34 ± 2
C=CSCC(C)(N)O,53 ± 2
C=C(N)CSC(C)O,63 ± 2
C=COC(C)(N)CS,94 ± 2

---

isomer,energy
C[C@H]1CC[C@@H](C)P1C,0
C/C=C/CC(C)PC,88 ± 2
C=PC(C)CCCC,104 ± 2

---

isomer,energy
CC(F)/C=C/C=O,0
CC(F)/C=C\C=O,7 ± 2
C/C(F)=C/C=C\O,16 ± 2
C=C(F)/C=C/CO,46 ± 2
C[C@]1(F)C=C[C@@H]1O,69 ± 2

---

isomer,energy
N=CC1(O)CCOC=N1,0
C=CC(N)/C(O)=N\C=O,8 ± 3
NC1C=COCN=C1O,25 ± 3
N[C@H]1[C@@H]2COC=N[C@]12O,66 ± 3
N[C@H]1[C@@H]2COC=[NH+][C@]12[O-],200 ± 3
[NH3+][C@H]1[C-]2COC=N[C@@]21O,299 ± 3

---

isomer,energy
O=CC(O)N=O,0
O=NC(=O)CO,3 ± 9
O=NC1(O)CO1,60 ± 2
OC1=NOOC1,127 ± 2

---

isomer,energy
C#CCCCC(=N)Cl,0
C=C=CC/C=C(\N)Cl,32 ± 2
NC1(Cl)C=C=CCC1,62 ± 2

---

isomer,energy
C1=C(C2CCOC2)S1,0
CCOCC#CC=S,5 ± 2
CCOC=C=C=CS,19 ± 2
C/C=[O+]\CC=C=C[S-],191 ± 9